Computed reactions and barriers (gas phase, no zero-point energy; products apart; closed-shell steps only; machine-learned potential, ±0.03 eV)

reactant: C[N+]1=[C:2](C)O[BH2-:1]OC1(C)Cl
product: CN1[C@@](C)(Cl)O[BH:1]O[C@H:2]1C
bonds: broken B1–H3; formed C2–H3
barrier: 1.21 eV
reaction energy: -1.01 eV

reactant: CC1=[N+:2](C)C(C)(Cl)O[BH2-:1]O1
product: C[C-]1O[BH:1]OC(C)(Cl)[NH+:2]1C
bonds: broken B1–H3; formed N2–H3
barrier: 2.71 eV
reaction energy: 1.69 eV

reactant: C[N+]1=C([CH3:1])[O:2][BH2-]OC1(C)Cl
product: CN1C(=[CH2:1])[OH+:2][BH2-]OC1(C)Cl
bonds: broken C1–H3; formed O2–H3
barrier: 3.27 eV
reaction energy: 1.57 eV

reactant: CC1=[N+](C)[C:3](Cl)([CH3:4])[O:2][BH2-:1][O:5]1
product: CC(N(C)[C:3](Cl)=[CH2:4])=[O:5].[BH2:1][OH:2]
bonds: broken B1–O5, O2–C3, C4–H6; formed O2–H6
barrier: 3.34 eV
reaction energy: 1.29 eV

* * *

reactant: C=C[C@H:1]([NH:2]C)[C@H:3](C)C(C)C
product: C=C/[CH:1]=[N:2]\C.CC(C)[CH2:3]C
bonds: broken C1–C3, N2–H4; formed C3–H4
barrier: 4.43 eV
reaction energy: 0.64 eV

reactant: CN[C@H]([C@@H](C(C)C)[CH3:3])[CH:2]=[CH2:1]
product: CN[C@@H]1[C@@H](C(C)C)[CH2:3][CH2:1][CH2:2]1
bonds: broken C3–H4; formed C1–C3, C2–H4
barrier: 4.66 eV
reaction energy: -0.72 eV